Computed reactant, transition state and product (gas phase, electronic energies; ±0.6 kcal/mol)

CN(SC(N)Cl)C(=O)S → CN(SC=N)C(=O)S.Cl (loss of hydrogen chloride)

16
reactant, positions in Å
C -0.476 1.399 -1.377
N 0.276 0.306 -0.746
S 1.357 0.614 0.500
C 0.310 0.466 1.958
N -0.252 -0.817 2.115
Cl -0.948 1.813 1.973
C 0.247 -0.908 -1.407
O -0.440 -1.079 -2.383
S 1.290 -2.181 -0.707
H -1.544 1.219 -1.284
H -0.219 1.461 -2.431
H -0.217 2.318 -0.863
H 0.963 0.716 2.791
H -0.882 -0.847 2.905
H -0.752 -1.111 1.286
H 0.893 -3.033 -1.658

16
transition state, 21 kcal/mol above the reactant
C -0.532 1.151 -1.364
N 0.399 0.148 -0.816
S 1.455 0.584 0.403
C 0.502 0.325 1.797
N -0.607 -0.342 1.807
Cl -0.941 2.199 3.150
C 0.434 -1.098 -1.429
O -0.300 -1.362 -2.346
S 1.611 -2.240 -0.727
H -1.560 0.840 -1.196
H -0.365 1.256 -2.432
H -0.350 2.090 -0.851
H 0.864 0.742 2.728
H -1.217 -0.092 2.589
H -1.008 -0.675 0.942
H 1.224 -3.192 -1.583

16
product, 4 kcal/mol relative to the reactant
C -0.373 1.110 -1.773
N 0.419 0.135 -1.015
S 1.542 0.663 0.109
C 0.568 0.641 1.580
N -0.629 0.252 1.709
Cl -1.430 0.548 4.718
C 0.368 -1.185 -1.435
O -0.351 -1.534 -2.336
S 1.415 -2.298 -0.513
H -1.359 0.694 -1.959
H 0.100 1.334 -2.728
H -0.454 2.014 -1.180
H 1.117 1.019 2.440
H -1.246 0.368 3.436
H -1.024 -0.089 0.832
H 0.948 -3.337 -1.215

Bond lengths, start to saddle to product (Å; atoms in order): C4–Cl6 1.84, 2.73, 3.72; N5–H14 1.01, 1.02, 1.84; Cl6–H14 2.82, 2.38, 1.31


CC(C)NC=S → CC(C)/N=C/S ([1,3] hydrogen shift)

15
reactant, positions in Å
C 0.642 -0.445 -1.481
C -0.027 -0.387 -0.115
C 0.850 -0.994 0.970
N -0.365 0.989 0.217
C -1.586 1.443 0.506
S -1.968 2.989 0.902
H -0.019 -0.062 -2.255
H 1.555 0.152 -1.481
H 0.912 -1.471 -1.725
H -0.974 -0.928 -0.156
H 1.769 -0.418 1.080
H 0.333 -1.001 1.928
H 1.123 -2.015 0.711
H 0.381 1.669 0.257
H -2.348 0.668 0.455

15
transition state, 38 kcal/mol above the reactant
C 0.670 -0.457 -1.484
C -0.015 -0.466 -0.126
C 0.896 -1.016 0.960
N -0.408 0.895 0.221
C -1.617 1.288 0.458
S -1.615 2.953 0.829
H 0.005 -0.069 -2.253
H 1.557 0.175 -1.447
H 0.977 -1.464 -1.760
H -0.923 -1.075 -0.182
H 1.786 -0.394 1.048
H 0.390 -1.028 1.924
H 1.208 -2.031 0.715
H -0.145 2.237 0.488
H -2.488 0.640 0.422

15
product, 10 kcal/mol relative to the reactant
C 0.615 -0.629 -1.508
C -0.014 -0.504 -0.131
C 0.850 -1.160 0.934
N -0.146 0.915 0.191
C -1.310 1.345 0.427
S -1.662 3.013 0.835
H -0.006 -0.152 -2.265
H 1.591 -0.144 -1.513
H 0.745 -1.677 -1.775
H -1.002 -0.985 -0.140
H 1.825 -0.674 0.967
H 0.391 -1.071 1.917
H 0.993 -2.217 0.711
H -0.384 3.407 0.764
H -2.207 0.720 0.399

Changing bonds at start, saddle and product (Å; atoms numbered as listed): N4–H14 1.01, 1.39, 2.57; S6–H14 2.77, 1.67, 1.34


CC/C=C(\CC)NS → CCC/C(CC)=[NH+]/[S-] ([1,4] hydrogen shift)

21
reactant, positions in Å
C -0.326 -1.691 -2.295
C -1.029 -0.485 -1.675
C -1.049 -0.553 -0.179
C -0.329 0.181 0.682
C 0.601 1.301 0.324
C 2.051 0.993 0.695
N -0.346 -0.159 2.061
S -0.636 1.054 3.210
H -0.371 -1.656 -3.383
H -0.789 -2.622 -1.969
H 0.721 -1.718 -1.996
H -0.548 0.431 -2.017
H -2.058 -0.446 -2.038
H -1.677 -1.336 0.242
H 0.284 2.206 0.842
H 0.523 1.502 -0.741
H 2.387 0.076 0.211
H 2.704 1.806 0.382
H 2.158 0.864 1.770
H -0.901 -0.984 2.241
H -1.867 1.470 2.841

21
transition state, 49 kcal/mol above the reactant
C -0.901 -1.038 -2.251
C -1.485 -0.011 -1.287
C -1.185 -0.346 0.148
C 0.053 -0.101 0.764
C 1.033 0.915 0.267
C 2.454 0.621 0.736
N 0.044 -0.400 2.113
S -0.890 0.905 2.824
H -1.152 -0.800 -3.283
H -1.282 -2.036 -2.032
H 0.185 -1.074 -2.164
H -1.105 0.984 -1.524
H -2.568 0.037 -1.410
H -1.739 -1.194 0.556
H 0.716 1.896 0.629
H 0.987 0.942 -0.820
H 2.787 -0.353 0.377
H 3.137 1.377 0.356
H 2.505 0.616 1.821
H -0.473 -1.255 2.280
H -1.615 0.551 1.107

21
product, -2 kcal/mol relative to the reactant
C -0.010 -1.141 -1.992
C -1.215 -0.342 -1.517
C -1.452 -0.406 -0.014
C -0.461 0.310 0.876
C 0.642 1.195 0.408
C 2.027 0.578 0.638
N -0.653 0.193 2.161
S 0.134 0.932 3.467
H 0.064 -1.124 -3.077
H -0.091 -2.182 -1.679
H 0.922 -0.747 -1.591
H -1.132 0.698 -1.836
H -2.112 -0.733 -2.001
H -1.497 -1.456 0.293
H 0.579 2.118 0.992
H 0.501 1.438 -0.643
H 2.148 -0.349 0.082
H 2.799 1.274 0.314
H 2.170 0.374 1.696
H -1.419 -0.414 2.429
H -2.439 0.016 0.199

Changing bonds at start, saddle and product (Å; atoms numbered as listed): S8–H21 1.35, 1.90, 4.26; C3–H21 3.73, 1.38, 1.09